Computed reactions and their energies (gas phase, no zero-point energy; products apart; closed-shell steps only; from a machine-learned potential)

product, reaction energy (kcal/mol)

O=C1C=NN=C1F
C#N.N#CF.[C-]#[O+]	+1.3 ± 0.5
O=C1[C]NN=C1F	+30.0 ± 0.5
OC1=C=NN=C1F	+64.8 ± 2.1